Isomers by computed energy, kJ/mol (gas phase, no zero-point energy; best shapes found; machine-learned potential, ±3 kJ/mol)

isomer,energy
O=C(S)[C@@]1(F)NC[C@H]1S,0
CNC(F)(C=S)C(=O)S,10
O=C(S)C(F)NCC=S,11
O=C(S)[C@@]1(F)[NH2+]C[C@H]1[S-],117

---

isomer,energy
CC1=C(NC(C)C)CS1,0
C=CC1(NC(C)C)CS1,12
C=C=C(CS)NC(C)C,65
C=C[C-](CS)[NH+]=C(C)C,108

---

isomer,energy
C=C1NC(=O)C(=C)C1C,0
C=C1C(=O)N=C(C)C1C,18
C=C1N=C(O)C(=C)C1C,47
C=C1C(=O)N[C@@H]2C[C@]12C,48
CC1C(=N)CCC1=C=O,82

---

isomer,energy
CCN/C(C)=N\CO,0
C=C(NCC)NCO,14
C=C([N-]CO)[NH2+]CC,172

---

isomer,energy
COC1=C[C@@H](C)[C@H](Br)[C@@H]1C,0
CO[C@@H]1C=CCC[C@@H]1CBr,18
C=C/C=C(/OC)C(C)CBr,71
C/C=C\C(OC)=C(/C)CBr,81
CC/C=C\C(=C/CBr)OC,84
CO[C@@]1([C@@H](C)CBr)C=CC1,129

---

isomer,energy
C/C=C/C[SiH2]CC,0
C/C=C\C[SiH2]CC,3
CC[C@@H]1C[SiH2][C@H]1C,12

---

isomer,energy
CC(=O)NNCN,0
CC1(O)NCNN1,37
C/C(O)=N\NCN,49
C=NNC(C)(N)O,52
C=C(O)NCNN,98
C=C(O)NNCN,103

---

isomer,energy
CSC(=O)C(C)Cl,0
COC(=S)C(C)Cl,59
CO/C(S)=C(/C)Cl,125

---

isomer,energy
BN1NC1(Cl)[BH2-]OC(=C)C(O)=[SH+],0
B/N=C(\[BH2-]/[O+]=C1/CC1(O)S)NCl,24
BN1N[C@@]1(Cl)[BH2-]/[O+]=C1/C[C@@]1(O)S,96

---

isomer,energy
COC1(O)SCC1=N,0
COC(=S)/C(C)=N\O,85
CO/C([S-])=C(\C)[NH+]=O,86
CC1(NO)COC1=S,122
C=C(NO)C(=S)OC,124
COC1(S)C/C1=N\O,247